Calculated reaction path (gas phase, no zero-point energy; ±0.7 kcal/mol)

OC#CC#CC1=C(O)[SiH2]1 → O=C1[SiH2]C1=C=CC#CO ([1,5] hydrogen shift)

Reactant (Å):
O 4.1 0.3 -3.0
C 3.1 0.2 -2.2
C 2.1 0.1 -1.5
C 1.0 -0.0 -0.7
C 0.0 -0.1 0.0
C -1.1 -0.3 0.9
C -2.3 0.2 0.9
O -3.1 1.1 0.2
Si -2.0 -1.0 2.2
H 4.9 0.5 -2.5
H -2.5 1.5 -0.5
H -2.6 -2.3 2.2
H -1.8 -0.5 3.6

Transition state (Å), 33.7 kcal/mol above it:
O 2.8 1.3 -3.6
C 2.1 0.9 -2.5
C 1.4 0.5 -1.6
C 0.5 0.1 -0.6
C 0.4 -0.6 0.5
C -0.4 -0.7 1.5
C -1.6 -0.0 1.1
O -1.9 0.7 0.1
Si -1.9 -1.2 2.5
H 3.6 1.6 -3.3
H -0.7 0.5 -0.6
H -2.6 -2.5 2.3
H -1.9 -0.7 3.8

Product (Å), at 10.8 kcal/mol:
O 3.8 1.0 -2.1
C 2.6 0.5 -1.8
C 1.5 0.1 -1.7
C 0.2 -0.5 -1.5
C -0.5 -0.4 -0.4
C -1.2 -0.3 0.6
C -2.2 0.7 1.2
O -2.7 1.7 0.9
Si -1.9 -0.8 2.3
H 4.1 1.4 -1.3
H -0.2 -1.0 -2.4
H -2.8 -1.9 2.4
H -0.9 -0.7 3.5

Bond lengths, start to saddle to product (Å; atoms in order): O8–H11 0.96, 1.39, 4.91; C4–H11 3.85, 1.28, 1.08


C=CN(C(O)=S)C(C)(N)Br → Br.C=CN(C(=C)N)C(O)=S (loss of hydrogen bromide)

Reactant (Å):
C -2.3 -0.3 -1.1
C -1.0 -0.7 -1.3
N -0.1 -0.5 -0.2
C 0.3 -1.7 0.4
O 1.1 -1.6 1.5
S -0.1 -3.2 -0.2
C 0.3 0.8 0.3
C 1.7 1.0 0.8
N 0.0 1.7 -0.7
Br -0.9 1.1 2.0
H -2.9 -0.4 -2.0
H -2.7 0.0 -0.2
H -0.6 -1.1 -2.2
H 1.3 -2.5 1.8
H 1.8 2.0 1.0
H 1.9 0.5 1.8
H 2.4 0.6 0.1
H -1.0 1.7 -1.0
H 0.2 2.7 -0.3

Transition state (Å), 20.5 kcal/mol above it:
C -2.2 -0.4 -1.1
C -0.9 -0.6 -1.4
N 0.1 -0.5 -0.4
C 0.5 -1.8 0.1
O 1.4 -1.7 1.1
S 0.0 -3.2 -0.5
C 0.6 0.7 -0.1
C 1.5 1.0 1.0
N 0.1 1.7 -0.8
Br -0.9 1.1 3.0
H -2.9 -0.4 -1.9
H -2.5 -0.1 -0.1
H -0.6 -0.9 -2.4
H 1.6 -2.6 1.3
H 1.8 2.0 1.0
H 0.4 1.0 1.9
H 2.1 0.3 1.4
H -0.8 1.6 -1.2
H 0.3 2.7 -0.4

Product (Å), at 10.4 kcal/mol:
C -2.1 0.0 -0.7
C -1.1 -0.9 -0.9
N 0.2 -0.7 -0.5
C 1.2 -1.7 -0.7
O 2.4 -1.3 -0.3
S 0.9 -3.2 -1.4
C 0.6 0.5 0.1
C 0.8 0.6 1.5
N 0.8 1.5 -0.8
Br -2.3 1.8 2.9
H -3.1 -0.2 -1.0
H -1.9 0.9 -0.1
H -1.3 -1.8 -1.4
H 3.0 -2.0 -0.5
H 1.1 1.6 1.9
H -1.2 1.2 2.2
H 0.8 -0.3 2.1
H 0.2 1.5 -1.6
H 0.8 2.5 -0.4

Bond lengths, start to saddle to product (Å; atoms in order): C7–Br10 2.08, 3.40, 4.21; C8–H16 1.08, 1.42, 2.24; Br10–H16 2.90, 1.68, 1.43